Computed reactions, easiest found (gas phase, electronic energies; reactants and products apart; closed-shell steps only; machine-learned potential)

# C=C(NO)/C(=C/O)CN
- C=C(NO)/C(=C/[O-])C[NH3+]: ΔE = 95 ± 3 kJ/mol, barrier 104 ± 3 kJ/mol  ([1,5] hydrogen shift)
- CC(=N/O)/C(=C/O)CN: ΔE = -52 ± 3 kJ/mol, barrier 244 ± 3 kJ/mol  ([1,3] hydrogen shift)
# C[C@@H]1NCC[C@@]1(C)N
- CC1=CCNC1C.N: ΔE = 59 ± 2 kJ/mol, barrier 307 ± 2 kJ/mol  (loss of ammonia)
- C/C=N\CC[C-](C)[NH3+]: ΔE = 291 ± 2 kJ/mol, barrier 324 ± 2 kJ/mol
- C.CC1(N)C=NCC1: ΔE = 49 ± 2 kJ/mol, barrier 349 ± 9 kJ/mol  (loss of methane)
- C=C(N)C(C)NCC: ΔE = 42 ± 2 kJ/mol, barrier 427 ± 2 kJ/mol
# C=C([SiH3])SCC=O
- C=COCC([SiH3])=S: ΔE = 64 ± 2 kJ/mol, barrier 153 ± 2 kJ/mol  ([3,3] sigmatropic shift)
- C=C1[SiH2]OCCS1: ΔE = -169 ± 2 kJ/mol, barrier 164 ± 2 kJ/mol
- [SiH2]=C1COCCS1: ΔE = 67 ± 2 kJ/mol, barrier 217 ± 2 kJ/mol
- C=C=O.CC([SiH3])=S: ΔE = 79 ± 2 kJ/mol, barrier 238 ± 2 kJ/mol  (loss of ketene)
- CC1([SiH3])OC=CS1: ΔE = -7 ± 2 kJ/mol, barrier 264 ± 2 kJ/mol
- CC1([SiH3])SCC1=O: ΔE = -55 ± 2 kJ/mol, barrier 267 ± 2 kJ/mol
# C1[SiH2]P1.FC(Cl)=C1NN1
- CP[SiH2][NH+]1[N-]/C1=C(\F)Cl: ΔE = -95 ± 3 kJ/mol, barrier 91 ± 3 kJ/mol
- CP[SiH2][NH+]1[N-]/C1=C(/F)Cl: ΔE = -90 ± 3 kJ/mol, barrier 102 ± 3 kJ/mol
- F[C@@](Cl)(C1NN1)[Si@H]1CP1: ΔE = -198 ± 3 kJ/mol, barrier 208 ± 3 kJ/mol  (addition)
# CO[C@@]1(C)N2C[C@@]21F
- C=C(F)/N=C(/C)OC: ΔE = -160 ± 2 kJ/mol, barrier 156 ± 3 kJ/mol
- COC(C)(F)C1=NC1: ΔE = -64 ± 2 kJ/mol, barrier 187 ± 2 kJ/mol
- CO[C@@]1(C)N=C[C@@H]1F: ΔE = -100 ± 2 kJ/mol, barrier 257 ± 3 kJ/mol
- CC(=O)C1(F)CN1C: ΔE = -145 ± 2 kJ/mol, barrier 280 ± 2 kJ/mol
# C=CC1CN=N1.C=COBOC
- C=CO[BH-](OC)[N+]1=NCC1C=C: ΔE = -17 ± 4 kJ/mol, barrier -10 ± 4 kJ/mol  (addition)
- C=CC1=NN(C(C)OBOC)C1: ΔE = -144 ± 4 kJ/mol, barrier 139 ± 4 kJ/mol  (addition)
- C=COB(OC)N1CC(C=C)N1: ΔE = -164 ± 4 kJ/mol, barrier 194 ± 4 kJ/mol  (addition)